[R]CS with hydrogen cyanide (addition): computed barriers against R (electronic energies, gas phase; relative to separate molecules; closed-shell steps only; lowest routes found; machine-learned potential, ±0.4 kcal/mol)

R = mercapto: C#N.SCS → N=CC(S)S

| R | barrier relative to R = H (kcal/mol) | reaction energy (kcal/mol) |
|---|---|---|
| mercapto | -4.9 | -8.9 |
| chloro | -2.3 | -8.2 |
| difluoromethyl | -0.2 | -6.1 |
| H | 0.0 | -9.0 |
| trifluoromethyl | 0.2 | -6.5 |
(R = H: 93.4 kcal/mol)